Computed reactions, easiest found (gas phase, no zero-point energy; reactants and products apart)

**C=C=C[Si](C)(C)C.Cl**

| product | barrier (kcal/mol) | reaction energy (kcal/mol) | kind |
|---|---|---|---|
| C=C(Cl)C[Si](C)(C)C | 35.1 ± 0.6 | -27.5 ± 0.6 | addition |
| C/C(Cl)=C/[Si](C)(C)C | 35.8 ± 0.7 | -29.7 ± 0.6 | addition |
| C=CC(Cl)[Si](C)(C)C | 42.0 ± 0.6 | -24.5 ± 0.6 | addition |
| C[Si](C)(C)/C=C\CCl | 49.3 ± 0.6 | -23.4 ± 0.6 | addition |

**C=C=CN(C)C.CO**

| product | barrier (kcal/mol) | reaction energy (kcal/mol) | kind |
|---|---|---|---|
| C=CC(OC)N(C)C | 31.1 ± 0.6 | -29.1 ± 0.6 | addition |
| COC/C=C\N(C)C | 51.1 ± 0.6 | -26.4 ± 0.6 | addition |

**C=C=CC#CC.C=CC(=C)C**

| product | barrier (kcal/mol) | reaction energy (kcal/mol) | kind |
|---|---|---|---|
| C=C1CC=C(C)CC1C#CC | 21.5 ± 0.5 | -55.2 ± 0.5 | [4+2] cycloaddition |
| CC#C/C=C1\CCC=C(C)C1 | 24.1 ± 0.5 | -59.4 ± 0.5 | [4+2] cycloaddition |
| C#C[C@@H](C#CC)[C@H](C)C(=C)C | 38.3 ± 0.4 | -16.9 ± 0.5 | addition |
| C=CC=C=C(C)C(=C)C(=C)C | 54.3 ± 0.4 | -37.6 ± 0.4 | addition |

**C=C=CCC(C)=O.c1ccncc1**

| product | barrier (kcal/mol) | reaction energy (kcal/mol) | kind |
|---|---|---|---|
| CC(=O)C/C=C1/C[C@@H]2C=C[C@H]1C=N2 | 33.7 ± 0.9 | -17.9 ± 0.9 | [4+2] cycloaddition |
| C#C[C@@H](CC(C)=O)[C@H]1C=CC=NC1 | 55.4 ± 0.9 | 9.8 ± 0.9 | addition |

**O=[N+]([O-])C(O)CCO**

| product | barrier (kcal/mol) | reaction energy (kcal/mol) | kind |
|---|---|---|---|
| O=CCCO.O=NO | 25.2 ± 0.6 | 11.3 ± 0.6 |  |
| O/C=C/CO.O=NO | 49.8 ± 0.6 | 21.1 ± 0.6 |  |
| O=NOC(O)CCO | 50.2 ± 0.6 | 0.2 ± 0.6 | [1,2] shift of a group |
| [O-]/[N+](O)=C(\O)CCO | 70.5 ± 0.6 | 10.0 ± 0.6 | [1,3] hydrogen shift |

**C=C=CO.Nc1ccccc1**

| product | barrier (kcal/mol) | reaction energy (kcal/mol) | kind |
|---|---|---|---|
| C=C[C@@H](O)[C@@H]1C=CC=CC1=N | 38.0 ± 0.8 | -13.1 ± 0.8 | addition |
| C=C(C=O)C1C=CC=C(N)C1 | 38.9 ± 0.8 | -16.7 ± 0.8 | addition |
| C=C(C=O)C1C=C(N)C=CC1 | 40.2 ± 0.8 | -17.6 ± 0.8 | addition |